Calculated reactions, lowest barriers found (gas phase, no zero-point energy; products apart; closed-shell steps only; from a machine-learned potential, ±2 kJ/mol)

Start: CC(F)C(C)(C)C#N

| product | barrier (kJ/mol) | reaction energy (kJ/mol) |
|---|---|---|
| C=CC(C)(C)C#N.F | 262 | 69 |
| C=CF.CC(C)=C=N | 310 | 230 |
| CC1(C)[C]NCC1F | 384 | 169 |
| CC1(C)C(=N)CC1F | 436 | 90 |
| C[C@@H](F)[C@]1(C)CC1=N | 474 | 157 |